Calculated relative energies of isomers, kcal/mol (electronic energies, gas phase; best shapes found; from a machine-learned potential, ±0.7 kcal/mol)

| isomer | energy |
|---|---|
| C=C1OCC(=N)CC1(F)Cl | 0 |
| NCC1=CO/C(=C(\F)Cl)C1 | 10 |
| F/C(Cl)=C1/CC2(CN2)CO1 | 24 |
| OCC1(C=C=C(F)Cl)CN1 | 46 |
| F[C@@H](Cl)C1=[O+][CH-][C@]2(CN2)C1 | 63 |

| isomer | energy |
|---|---|
| C=CCOC(=O)F | 0 |
| FC1OC=CCO1 | 11 |
| O=COC/C=C\F | 11 |